Easiest reactions found, calculated (gas phase, no zero-point energy; relative to separate molecules; machine-learned potential, ±0.7 kcal/mol)

reaction, barrier, reaction energy (kcal/mol)
CC1(Cl)OC1=C=C=O >> CC1(Cl)C(=O)C1=C=O  19  -11
CC1(Cl)OC1=C=C=O >> CC(=O)C(Cl)=C=C=O  26  -23
CC1(Cl)OC1=C=C=O >> CC1(Cl)OC#CC1=O  52  +46
N=C(Br)CO.O=C1CN2ON=C12 >> O/C=C(\Br)NC1(O)CN2ON=C21  30  -8
N=C(Br)CO.O=C1CN2ON=C12 >> OC/C(Br)=N\C1(O)CN2ON=C21  37  -6